Lowest calculated barriers found (gas phase, electronic energies; reactants and products apart)

Reactant: O=C(CO)OC(S)Cl
Product: O=C(O)CO.S=CCl
Reaction energy: 8.9 ± 0.6 kcal/mol
Barrier: 27.6 ± 0.6 kcal/mol

Reactant: O=C(CO)OC(S)Cl
Product: O=C(Cl)CO.O=CS
Reaction energy: 9.0 ± 0.6 kcal/mol
Barrier: 30.6 ± 0.6 kcal/mol

Reactant: O=C(CO)OC(S)Cl
Product: Cl.O=C(CO)OC=S
Reaction energy: 10.2 ± 0.6 kcal/mol
Barrier: 40.8 ± 0.6 kcal/mol

Reactant: O=C(CO)OC(S)Cl
Product: O=C(S)CO.O=CCl
Reaction energy: 9.2 ± 0.6 kcal/mol
Barrier: 42.5 ± 0.6 kcal/mol

Reactant: BrC=C=C1CO1.C=COCCP
Product: C=C1OCC(OCCP)/C1=C/Br
Reaction energy: -71.7 ± 0.8 kcal/mol
Barrier: 37.5 ± 2.2 kcal/mol

Reactant: BrC=C=C1CO1.C=COCCP
Product: C=COCCPC1(/C=C/Br)CO1
Reaction energy: -50.7 ± 0.8 kcal/mol
Barrier: 68.5 ± 0.8 kcal/mol

Reactant: CO/C([O-])=C\[N+](C)=O
Product: [CH]N(C)OC(=O)OC
Reaction energy: 35.2 ± 0.6 kcal/mol
Barrier: 49.3 ± 0.6 kcal/mol

Reactant: CO/C([O-])=C\[N+](C)=O
Product: C=[N+](O)/C=C(/[O-])OC
Reaction energy: 20.5 ± 0.6 kcal/mol
Barrier: 57.5 ± 0.6 kcal/mol

Reactant: CO/C([O-])=C\[N+](C)=O
Product: CO/[N+](C)=C\C(=O)[O-]
Reaction energy: 20.0 ± 0.6 kcal/mol
Barrier: 68.2 ± 0.6 kcal/mol

Reactant: CS(=O)([O-])=CC(=O)CC#N
Product: CS(=O)(=O)/C=C(\O)[CH-]C#N
Reaction energy: 5.0 ± 0.7 kcal/mol
Barrier: 49.4 ± 0.7 kcal/mol

Reactant: CS(=O)([O-])=CC(=O)CC#N
Product: C=S([O-])(O)=CC(=O)CC#N
Reaction energy: 50.2 ± 0.7 kcal/mol
Barrier: 61.3 ± 0.7 kcal/mol

Reactant: CS(=O)([O-])=CC(=O)CC#N
Product: C=S1([O-])=CC(=O)CC(=N)O1
Reaction energy: 45.1 ± 0.7 kcal/mol
Barrier: 73.7 ± 0.7 kcal/mol

Reactant: CS(=O)([O-])=CC(=O)CC#N
Product: CS(=O)(=O)/C([O-])=C/CC#N
Reaction energy: 5.7 ± 0.7 kcal/mol
Barrier: 76.8 ± 0.8 kcal/mol